Calculated reaction energies (electronic energies, gas phase; products apart; closed-shell steps only; from a machine-learned potential, ±3 kJ/mol)

product, reaction energy (kJ/mol)

Reactions of CCC(C)(N)C1(C)CC1
C/C=C(/C)C1(C)CC1.N	58  (loss of ammonia)
C/C=C(\C)C1(C)CC1.N	58  (loss of ammonia)
C.CCC(=N)C1(C)CC1	52  (loss of methane)
C=C.C[C-]([NH3+])C1(C)CC1	374  (loss of ethylene)
CC.CC(=N)C1(C)CC1	55  (loss of ethane)
C=C1CC1.CC[C-](C)[NH3+]	424